Computed activation energies (electronic energies, gas phase; relative to separate molecules; closed-shell steps only; from a machine-learned potential)

reaction, barrier (kJ/mol)
BO.CP(C)CN=C=S>>CP(C)CN1[BH2-][OH+]C1=S,69 ± 3
BO.CP(C)CN=C=S>>CP(C)CN(BO)C=S,71 ± 3
BO.CP(C)CN=C=S>>CP(C)C/N=C/SBO,92 ± 3
BO.CP(C)CN=C=S>>BOC(=S)NCP(C)C,186 ± 3
BO.CP(C)CN=C=S>>CBO.CPCN=C=S,253 ± 3
C=CO.S=C=NCS>>O=CC/C(S)=N/CS,85 ± 2
C=CO.S=C=NCS>>O=CCS/C=N/CS,183 ± 2
CCC1=C(C)CC1OC>>C=C(C)/C(=C/OC)CC,123 ± 2
CCC1=C(C)CC1OC>>C=C1CC=C1CC.CO,326 ± 2
CCC1=C(C)CC1OC>>CCC1=C(C)C=C1.CO,344 ± 2
C=C1C(=C)C(C)(O)N1C>>C=C(C(C)=O)/C(C)=N/C,193 ± 3
C=C1C(=C)C(C)(O)N1C>>C=C1C(CO)=C(C)N1C,290 ± 3
C=C1C(=C)C(C)(O)N1C>>CN1C2=C(CC2)C1(C)O,334 ± 3
C=P(C)(C)C.S=C=NCC1CC1>>CP12(C)CSC(C1)N2CC1CC1,339 ± 4
CC(C)(C)CN=C=S.c1cc[nH]c1>>CC(C)(C)CNC(=S)n1cccc1,184 ± 4